Easiest reactions found, calculated (gas phase, no zero-point energy; products apart; closed-shell steps only)

Start: C[C@@H]1CC[C@@](C)(N)N(C)S1

| product | reaction energy (kJ/mol) | barrier (kJ/mol) | kind |
|---|---|---|---|
| CNSC(C)CCC(C)=N | +48 ± 3 | 253 ± 3 |  |
| C.CC1CCC(=N)N(C)S1 | +42 ± 3 | 375 ± 3 | loss of methane |
| CCC(C)SN(C)C(C)=N | +22 ± 3 | 435 ± 3 |  |

---

Start: CC/C(O)=C(C)\C=C\O

| product | reaction energy (kJ/mol) | barrier (kJ/mol) | kind |
|---|---|---|---|
| CC[C@@]1(O)C(C)=C[C@H]1O | +43 ± 2 | 146 ± 2 | ring closure (ring of 4) |
| CC/C(O)=C(/C)CC=O | -21 ± 2 | 259 ± 2 | [1,3] hydrogen shift |
| C/C(=C/CO)C1(O)CC1 | +71 ± 2 | 271 ± 9 |  |
| CC=C=C(C)/C=C/O.O | +112 ± 2 | 354 ± 2 | loss of water |

---

Start: CC1CS/C1=N\O

| product | reaction energy (kJ/mol) | barrier (kJ/mol) | kind |
|---|---|---|---|
| CC(C#[N+][O-])CS | +65 ± 2 | 209 ± 2 |  |
| CC1CS/C1=[NH+]\[O-] | +68 ± 2 | 244 ± 2 | [1,2] hydrogen shift |
| C=[S+]/C(=C/C)[N-]O | +251 ± 9 | 254 ± 9 | ring opening |
| C=CC.N#CSO | +22 ± 2 | 299 ± 9 | loss of propene |
| CC1=C(NO)SC1 | +79 ± 2 | 368 ± 2 | [1,3] hydrogen shift |